Calculated barriers (gas phase, electronic energies; relative to separate molecules; closed-shell steps only)

product, barrier (kJ/mol)

From C=CO.CC(=O)C1=CCC1
CC(=O)C1(CC=O)CCC1	113 ± 2
C=C(OC(C)O)C1=CCC1	156 ± 2
C=C(OCCO)C1=CCC1	210 ± 2
C=COC1(C(C)=O)CCC1	216 ± 2


From C1=CCC1.C=CO
O=CCC1CCC1	111 ± 1
OCCC1C=CC1	156 ± 1
C[C@H](O)[C@@H]1C=CC1	160 ± 1
C[C@H](O)[C@H]1C=CC1	163 ± 1
O[C@H]1C[C@H]2CC[C@H]21	290 ± 1


From C=CO.NCC1=CCC1
NCC1(CC=O)CCC1	114 ± 3
NC[C@H]1CC[C@@H]1CC=O	122 ± 3
NCC1=CCC1CCO	160 ± 3
C[C@H](O)[C@@H]1CC=C1CN	166 ± 3
NCC1(CCO)C=CC1	168 ± 3
NC[C@]12CC[C@H]1[C@@H](O)C2	276 ± 3
NCC1=CC(CCO)C1	406 ± 3


From CS(=O)(=O)C1=CCC1.O
CS(=O)(O)=C1CCC1O	141 ± 3
CS(=O)(O)(O)C1=CCC1	187 ± 3
CS(=O)(=O)[C@H]1CC[C@@H]1O	216 ± 3


From C=CCc1ncccc1C1CC1
C[C@H]1C[C@]12N=CC=CC2=C1CC1	241 ± 4
c1cnc(C2CC2)c(C2CC2)c1	298 ± 4
C=C/C=c1/nccc/c1=C\CC	303 ± 4


From COP(=O)(OC)Oc1ncccc1S(C)(=O)=O
COP(=O)(OC)OS(C)(=O)=C1C=CC=NC1=O	215 ± 5


From CCc1ncccc1CN
C.C=c1nccc/c1=C\N	368 ± 9
CCC1=NCC=CC12CN2	371 ± 3
C.C=c1nccc/c1=C/N	377 ± 9
C=N.CCc1ccccn1	441 ± 3


From CN(C)c1cccnc1[N+](=O)[O-]
CN(C)c1cccnc1ON=O	216 ± 4
CN(C)C12C=CC=NC1=[N+]([O-])O2	261 ± 4